Calculated start, saddle point and product (gas phase, no zero-point energy; machine-learned potential, ±0.8 kcal/mol)

C/C(O)=C/O[C@H]1CC[C@H](Br)C1 → BrC1C=CCC1.CC(O)C=O

Reactant (Å):
C 2.682 -2.266 -1.356
C 1.818 -1.494 -0.427
O 2.497 -0.573 0.314
C 0.500 -1.658 -0.279
O -0.155 -0.919 0.683
C -1.283 -0.192 0.175
C -1.927 0.495 1.367
C -1.063 1.740 1.549
C -0.838 2.220 0.119
Br -2.313 3.403 -0.419
C -0.827 0.950 -0.749
H 3.187 -1.591 -2.046
H 2.089 -2.978 -1.925
H 3.447 -2.806 -0.800
H 1.850 -0.183 0.917
H -0.075 -2.380 -0.841
H -1.947 -0.898 -0.330
H -2.946 0.784 1.112
H -1.950 -0.159 2.236
H -1.501 2.502 2.186
H -0.097 1.454 1.970
H 0.043 2.841 -0.003
H -1.478 1.055 -1.612
H 0.177 0.740 -1.120

Transition state (Å), 45 kcal/mol above it:
C 2.427 -1.117 -1.457
C 1.403 -1.100 -0.377
O 1.765 -0.405 0.745
C 0.381 -2.051 -0.209
O -0.383 -1.957 0.784
C -1.702 -0.189 0.208
C -1.768 0.546 1.508
C -0.674 1.616 1.384
C -0.474 1.796 -0.120
Br -1.654 3.217 -0.810
C -0.896 0.473 -0.725
H 2.662 -0.105 -1.782
H 2.063 -1.682 -2.312
H 3.348 -1.574 -1.095
H 1.135 -0.703 1.422
H 0.132 -2.692 -1.063
H -2.390 -0.979 -0.041
H -2.755 1.010 1.592
H -1.640 -0.109 2.369
H -0.926 2.549 1.880
H 0.264 1.254 1.802
H 0.521 2.129 -0.394
H -1.144 0.441 -1.780
H 0.195 -0.277 -0.808

Product (Å), at 6 kcal/mol:
C 2.867 -1.520 -0.848
C 1.729 -0.770 -0.171
O 2.186 -0.042 0.939
C 0.654 -1.738 0.249
O 0.328 -1.868 1.406
C -2.152 -0.108 -0.255
C -2.106 0.467 1.132
C -1.065 1.590 1.000
C -1.015 1.914 -0.493
Br -2.198 3.437 -0.950
C -1.550 0.685 -1.147
H 3.638 -0.809 -1.138
H 2.520 -2.040 -1.741
H 3.303 -2.242 -0.160
H 1.764 -0.441 1.712
H 0.191 -2.339 -0.549
H -2.661 -1.030 -0.496
H -3.090 0.853 1.407
H -1.820 -0.271 1.882
H -1.278 2.462 1.611
H -0.081 1.209 1.279
H -0.044 2.248 -0.842
H -1.508 0.527 -2.215
H 1.271 -0.083 -0.893

Bond lengths, start to saddle to product (Å; atoms in order): O5-C6 1.44, 2.28, 3.47; C11-H24 1.09, 1.33, 2.94; C2-H24 2.86, 1.52, 1.10